Lowest calculated barriers found (gas phase, no zero-point energy; products apart; closed-shell steps only; from a machine-learned potential, ±0.8 kcal/mol)

product, barrier, reaction energy (kcal/mol)

Start: CCSN1[C@H](C)CO[C@H]1CC
C/C=C/N(SCC)C(C)CO	72	11
C=S.CC[C@@H]1OC[C@@H](C)N1C	96	25
CC.CCSN1[CH-][O+]=CC1C	96	69  (loss of ethane)